Isomers, calculated energies in kJ/mol (electronic energies, gas phase; best shapes found; machine-learned potential, ±2 kJ/mol)

| isomer | energy |
|---|---|
| C[C@H]1CCS[C@H]1N | 0 |
| CC[C@H]1CS[C@@H]1N | 54 |
| CCCCSC=N | 56 |
| N=CCCCCS | 70 |